Calculated reaction path (gas phase, no zero-point energy; machine-learned potential, ±0.02 eV)

N#CC1(Cl)CCCO1 → Cl.N#CC1=CCCO1 (loss of hydrogen chloride)

Reactant (Å):
N 2.26 1.78 -2.01
C 1.36 1.28 -1.48
C 0.27 0.59 -0.79
Cl -1.14 0.56 -1.94
C 0.59 -0.83 -0.35
C -0.47 -1.04 0.73
C -0.71 0.38 1.27
O -0.05 1.28 0.36
H 0.54 -1.54 -1.17
H 1.59 -0.82 0.07
H -1.38 -1.44 0.29
H -0.13 -1.72 1.51
H -1.76 0.63 1.31
H -0.26 0.55 2.25

Transition state (Å), 1.85 eV above it:
N 2.43 1.85 -1.92
C 1.64 1.33 -1.25
C 0.75 0.61 -0.38
Cl -1.61 0.20 -2.09
C 0.55 -0.81 -0.37
C -0.23 -1.02 0.93
C -0.85 0.35 1.15
O 0.08 1.29 0.46
H -0.21 -0.84 -1.25
H 1.42 -1.41 -0.58
H -1.01 -1.77 0.81
H 0.42 -1.30 1.75
H -1.79 0.48 0.62
H -0.89 0.70 2.18

Product (Å), at 0.51 eV:
N 2.57 1.89 -1.84
C 1.85 1.33 -1.13
C 0.96 0.61 -0.27
Cl -2.16 -0.60 -2.14
C 0.83 -0.71 -0.15
C -0.17 -0.98 0.95
C -0.74 0.43 1.19
O 0.17 1.36 0.54
H -0.92 -0.41 -1.85
H 1.41 -1.45 -0.69
H -0.95 -1.68 0.65
H 0.33 -1.39 1.83
H -1.71 0.55 0.72
H -0.79 0.71 2.23

Bond lengths, start to saddle to product (Å; atoms in order): C3–Cl4 1.83, 2.95, 3.83; C5–H9 1.08, 1.16, 2.46; Cl4–H9 2.80, 1.94, 1.28